Calculated reactions, lowest barriers found (gas phase, no zero-point energy; products apart; closed-shell steps only; from a machine-learned potential)

product, barrier, reaction energy (kcal/mol)

CCC(C)OC1=COC1
C=C(C=O)OC(C)CC	29.7 ± 0.4	-31.4 ± 0.4  (ring opening)
C=CCC.O=C1COC1	42.7 ± 0.5	+1.5 ± 0.4
C/C=C\C.O=C1COC1	43.5 ± 0.5	+0.1 ± 0.4
C=CCC.OC1=COC1	65.1 ± 0.4	+20.9 ± 0.4

C/C(N)=C/C(F)N(C)C
CC(=N)/C=C/F.CNC	36.7 ± 0.6	+27.3 ± 0.6  (loss of dimethylamine)
CN(C)/C=C\C(C)(N)F	44.0 ± 0.7	+5.8 ± 0.6  ([1,3] shift of a group)
C=NC.CC(N)/C=C/F	69.5 ± 0.6	+32.2 ± 0.6
CC(=N)CC(F)N(C)C	84.7 ± 0.6	+0.4 ± 0.6

CCO[SiH]1C=NC1
C=N/C=[SiH]/OCC	33.9 ± 0.5	+23.3 ± 0.5  (ring opening)
C=NC/[Si-]=[O+]\CC	61.0 ± 0.6	+17.1 ± 0.5
[C-]#[N+]C[SiH2]OCC	64.0 ± 0.5	+1.5 ± 0.5
C1=NC[SiH2]1.CC=O	66.6 ± 0.5	+45.8 ± 0.5  (loss of acetaldehyde)
C=C.O[SiH]1C=NC1	68.2 ± 0.5	+15.8 ± 0.5  (loss of ethylene)
C1C[C@H]2NC[Si@H]2O1	71.8 ± 2.1	-6.8 ± 0.5

CNC(=C=CBr)N(C)N
CN[C-](/C=C/Br)[N+](C)=N	30.7 ± 0.6	+0.3 ± 0.6  ([1,4] hydrogen shift)
C/N=C(/C=C/Br)N(C)N	44.6 ± 0.6	-11.8 ± 0.6  ([1,3] hydrogen shift)

C=C1NC1C=N
C=C1[N-]C1C=[NH2+]	26.9 ± 0.4	+21.8 ± 0.4  ([1,4] hydrogen shift)
N=CC1CC1=N	33.9 ± 2.0	-4.9 ± 0.4  ([1,3] shift of a group)
CC1=NC1C=N	52.2 ± 2.1	-8.3 ± 0.4
C=C/N=C\C=N	72.0 ± 0.5	-16.9 ± 0.4

CCSC(=O)C(C)(F)CC
C=C.CCC(C)(F)C(O)=S	57.7 ± 0.7	+32.6 ± 0.7  (loss of ethylene)
CCSC(C)(CC)C(=O)F	78.0 ± 0.7	+0.4 ± 0.7
C=C.CCC(C)(F)C(=O)S	78.2 ± 0.7	+28.2 ± 0.7  (loss of ethylene)

C[C@](O)(F)[C@H](CO)C1(O)CC1
CC(=O)C(CO)C1(O)CC1.F	36.3 ± 0.8	+9.2 ± 0.8  (loss of hydrogen fluoride)
CC(O)(F)C(CO)=C1CC1.O	80.9 ± 0.8	+26.0 ± 0.8  (loss of water)
C=C(F)C(CO)C1(O)CC1.O	81.6 ± 0.8	+26.8 ± 0.8  (loss of water)
C[C@](O)(F)[C@H](CO)C1=CC1.O	91.7 ± 0.8	+38.4 ± 0.8  (loss of water)
CC(=O)F.OCCC1(O)CC1	96.4 ± 0.8	+7.0 ± 0.8
C=O.CC(O)(F)CC1(O)CC1	98.2 ± 0.8	+19.6 ± 0.8  (loss of formaldehyde)
CC(O)(F)CCO.O=C1CC1	103.3 ± 0.8	+29.1 ± 0.8

C=C(C=S)N1CN1
C1N=C2CC2SN1	38.8 ± 2.1	-9.9 ± 0.5
C1N=C2CSC2N1	39.0 ± 2.1	-36.6 ± 0.5
C=[NH+][N-]C(=C)C=S	39.3 ± 0.5	+2.5 ± 0.5  (ring opening)
C/C(=C/[S-])[N+]1=NC1	46.2 ± 0.5	+8.4 ± 0.5  ([1,4] hydrogen shift)